[R]CC(=O)Cl with methanethiolate (hydrogen transfer between molecules): calculated barriers against R (gas phase, electronic energies; relative to the pair in contact; lowest routes found; machine-learned potential)

R = cyclobutyl: C[S-].O=C(Cl)CC1CCC1 → CS.[O-]/C(Cl)=C\C1CCC1

barrier, kJ/mol
C[S-].O=C(Cl)CC1CC1 → CS.[O-]/C(Cl)=C\C1CC1: 18 ± 3
CCC(=O)Cl.C[S-] → C/C=C(\[O-])Cl.CS: 24 ± 2
C=CCCC(=O)Cl.C[S-] → C=CC/C=C(\[O-])Cl.CS: 21 ± 3
CC(=O)Cl.C[S-] → C=C([O-])Cl.CS: 22 ± 2
COc1ccc(CC(=O)Cl)cc1.C[S-] → COc1ccc(/C=C(\[O-])Cl)cc1.CS: 26 ± 4
C[S-].O=C(Cl)CC1CCC1 → CS.[O-]/C(Cl)=C\C1CCC1: 30 ± 3
C[S-].N#CCCC(=O)Cl → CS.N#CC/C=C(\[O-])Cl: 18 ± 3
C[S-].O=C(Cl)CC(F)F → CS.[O-]/C(Cl)=C\C(F)F: 8 ± 3
C[S-].Cc1ccc(CC(=O)Cl)cc1 → CS.Cc1ccc(/C=C(\[O-])Cl)cc1: 10 ± 4
C[S-].O=C(Cl)CCc1ccccc1 → CS.[O-]/C(Cl)=C\Cc1ccccc1: 20 ± 4
CC#CCC(=O)Cl.C[S-] → CC#C/C=C(\[O-])Cl.CS: 3 ± 3